Lowest calculated barriers found (gas phase, electronic energies; reactants and products apart; machine-learned potential)

reaction, barrier, reaction energy (kJ/mol)
C=CC(=C)OC.CC(=O)NCBr >> C=CC(C)(OC)OC(=C)NCBr  168 ± 4  55 ± 4
C=CC(=C)OC.CC(=O)NCBr >> C=CC(C)(OC)O/C(C)=N\CBr  189 ± 4  10 ± 4
C=CC(=C)OC.CC(=O)NCBr >> C=C(NCBr)OC(C)C(=C)OC  201 ± 4  31 ± 4
C=CC(=C)OC.CC(=O)NCBr >> C/C=C(\CC(Br)NC(C)=O)OC  229 ± 9  -99 ± 4
C=CC(=C)OC.CC(=O)NCBr >> C=C(CCN(CBr)C(C)=O)OC  278 ± 4  -76 ± 4
CNC1(N)CCC1=O >> C=C(N)NC.C=C=O  217 ± 2  71 ± 2
CNC1(N)CCC1=O >> C/N=C(\N)CCC=O  217 ± 2  -62 ± 2
CNC1(N)CCC1=O >> CNC(=N)CCC=O  218 ± 2  -64 ± 2
CNC1(N)CCC1=O >> CN.N=C1CCC1=O  232 ± 2  80 ± 2
CNC1(N)CCC1=O >> CNC1=CCC1=O.N  306 ± 3  54 ± 2
CNC1(N)CCC1=O >> CNC1(N)CC=C1O  344 ± 2  63 ± 2
O=CO.OB(O)CBr >> O.O=COB(O)CBr  200 ± 2  25 ± 2
O=CO.OB(O)CBr >> O=CCBr.OB(O)O  255 ± 2  -10 ± 2
O=CO.OB(O)CBr >> OB(O)C(Br)C(O)O  332 ± 2  -6 ± 2